Calculated reactions (electronic energies, gas phase; relative to separate molecules; closed-shell steps only)

C[C@H]1CCC[C@]1(N)[C@H](C)S
  C=C[C@@]1(N)CCC[C@@H]1C.S   barrier 294 ± 3 kJ/mol
  CC=S.C[C@H]1CCC[C@H]1N   barrier 299 ± 3 kJ/mol
  C.C[C@H]1CCC[C@]1(N)C=S   barrier 367 ± 9 kJ/mol
  CCCCCC(=N)C(C)S   barrier 397 ± 3 kJ/mol
  CCCCC/C(N)=C(/C)S   barrier 409 ± 3 kJ/mol
  CC1CCCC1=N.CCS   barrier 410 ± 3 kJ/mol

---

C=CC(F)P.O=c1ooc(=S)s1
  C=CC(F)[PH2]=S.O=C=O.O=C=S   barrier 13 ± 9 kJ/mol
  O=C1OOC(S)(C/C=C(\F)P)S1   barrier 129 ± 4 kJ/mol
  OC1(C/C=C(\F)P)OOC(=S)S1   barrier 172 ± 4 kJ/mol

---

CC1=C(Cl)OC(C)(C)C1
  CC1(C)CC1(C)C(=O)Cl   barrier 204 ± 9 kJ/mol
  C=C(C)CC(C)C(=O)Cl   barrier 258 ± 3 kJ/mol

---

BOC=C.O=C=CC#CCl
  C=COB/C(Cl)=C/C=C=O   barrier 55 ± 3 kJ/mol
  C/C=[O+]\[BH2-]C(=C=O)C#CCl   barrier 83 ± 3 kJ/mol
  BOC(C)C(Cl)=C=C=C=O   barrier 154 ± 3 kJ/mol
  BOCCOC#CC#CCl   barrier 204 ± 3 kJ/mol

---

CBOCC(C)=O
  CB1OCC(C)O1   barrier 127 ± 2 kJ/mol
  CB1CC(=O)CO1.[H][H]   barrier 221 ± 2 kJ/mol
  C.O=C1CBOC1   barrier 242 ± 2 kJ/mol
  CB(C)OCC=O   barrier 255 ± 2 kJ/mol
  C=C(C)O.CB=O   barrier 262 ± 2 kJ/mol
  CBO/C=C(\C)O   barrier 287 ± 2 kJ/mol
  C=C(O)COBC   barrier 292 ± 2 kJ/mol

---

C1=NC=NCC1.S=NC1COC1
  C1=NCCC2N1/S2=N\C1COC1   barrier 16 ± 9 kJ/mol
  C1=NC(SN=C2COC2)NCC1   barrier 63 ± 9 kJ/mol
  C1=CN(SNC2COC2)C=NC1   barrier 79 ± 9 kJ/mol
  C1=NCCC2S/N=C/COCN12   barrier 146 ± 9 kJ/mol